[1,4] hydrogen shift, calculated reaction energy and barrier (electronic energies, gas phase; closed-shell steps only; machine-learned potential)

reaction energy, barrier in kJ/mol
- COC(C)(O)/C=C/NO → COC(C)(O)C/C=[NH+]\[O-]: -34 ± 3, 143 ± 3
- C[Si]1(N=O)COCN1 → C[Si]1(N[O-])COC=[NH+]1: 70 ± 9, 157 ± 9
- CC(Br)N(C)C=C=S → C/C(Br)=[N+](C)/C=C/[S-]: 55 ± 2, 161 ± 2
- CCC/C=C(\C)N(C)S → CCCC/C(C)=[N+](\C)[S-]: -23 ± 3, 205 ± 3
- CN/C(C)=C(/F)Cl → C=[NH+][C-](C)C(F)Cl: 84 ± 2, 207 ± 2
- CC(=C=C(O)N[SiH3])CO → C/C(=C\[C-](O)[NH+]=[SiH2])CO: 12 ± 3, 224 ± 3
- COC1C=C(F)C(=S)C(=O)O1 → C=[O+]C1CC(F)=C([S-])C(=O)O1: 184 ± 9, 230 ± 9
- C/C(O)=C(/Cl)NS → CC(O)/C(Cl)=[NH+]/[S-]: 25 ± 2, 247 ± 2
- CC1N=NC(=O)CN1N → CC1NN=C([O-])C[N+]1=N: 93 ± 9, 253 ± 3
- CCC(C)(NC)C(=O)CO → C=[NH+][C@](C)(CC)[C@H]([O-])CO: 213 ± 3, 277 ± 3
- CC1=CC(Cl)=CP(N)C1 → CC1=CC(Cl)C=P(N)=C1: 146 ± 3, 300 ± 3
- CO/C(F)=C(/C)Cl → C=[O+][C-](F)C(C)Cl: 186 ± 2, 337 ± 9